Lowest calculated barriers found (electronic energies, gas phase; relative to separate molecules)

reaction, barrier, reaction energy (kJ/mol)
C=C/C=C/c1cccs1.c1c[nH]cn1>>C1=C[C@H](c2cccs2)[C@@H]2NC=N[C@@H]2C1  123 ± 4  -73 ± 4
C=C/C=C/c1cccs1.c1c[nH]cn1>>C=C[C@H]1C=C2SC=C[C@H]2[C@@H]2NC=N[C@H]12  160 ± 4  8 ± 4
C=C/C=C/c1cccs1.c1c[nH]cn1>>C(=C\Cn1ccnc1)/Cc1cccs1  315 ± 4  -53 ± 4
C=C/C=C\N.c1c[nH]cn1>>C=C[C@H]1[C@@H](N)[C@@H]2N=C[C@H]1N2  132 ± 3  16 ± 3
C=C/C=C\N.c1c[nH]cn1>>C=CC[C@H](N)[C@@H]1C=NC=N1  143 ± 3  -4 ± 3
C=C/C=C\N.c1c[nH]cn1>>N[C@H]1C=CC[C@@H]2N=CN[C@H]12  160 ± 3  -76 ± 3
C=C/C=C\N.c1c[nH]cn1>>N[C@H]1C=CC[C@@H]2NC=N[C@H]12  161 ± 3  -72 ± 3
C=C/C=C\N.c1c[nH]cn1>>N/C=C\CCC1C=NC=N1  200 ± 3  -22 ± 3
C=C/C=C\C#N.C=CC(=C)C>>C=C(C)[C@H]1CC=C[C@@H](C#N)C1  116 ± 3  -155 ± 3
C=C/C=C\Cl.C=CC(=C)C>>CC1=CCCC(/C=C\Cl)C1  96 ± 3  -171 ± 3
C=C/C=C\Cl.C=CC(=C)C>>C=C(C)[C@H]1CCC=C[C@H]1Cl  118 ± 3  -170 ± 3
C=C/C=C\Cl.C=CC(=C)C>>C=C[C@H]1CC=C(C)C[C@H]1Cl  121 ± 3  -177 ± 3
C=C/C=C\Cl.C=CC(=C)C>>C=C[C@]1(C)CC=C[C@H](Cl)C1  130 ± 3  -164 ± 3
C=CC(=C)C.C=CC=C>>C=C(C)C1CC=CCC1  96 ± 2  -165 ± 2
C=CC(=C)C.C=CC=C>>C=CC1CC=C(C)CC1  96 ± 2  -167 ± 2
C=CC(=C)C.C=CC=C>>C=CC1CCC=C(C)C1  103 ± 2  -169 ± 2
C=CC(=C)C.C=CC=C>>C=CC(=C)CC(C)C=C  165 ± 2  -82 ± 2
C=CC(=C)C.C=CC=C>>C=CC(=C)CC/C=C\C  218 ± 8  -84 ± 2
C=C/C=C/CC.C=CC(=C)C>>C=C[C@]1(C)CC=C[C@@H](CC)C1  108 ± 2  -155 ± 2
C=C/C=C/CC.C=CC(=C)C>>C=CC(C)(C)CC=C=CCC  205 ± 2  -24 ± 2